Computed activation energies (gas phase, electronic energies; from a machine-learned potential)

Reactions of CCC(C=N)N(O)S
* CCC(C=[NH2+])N([O-])S, activation energy 32.6 ± 0.6 kcal/mol  ([1,5] hydrogen shift)
* CCC(C=N)N=S.O, activation energy 41.2 ± 0.6 kcal/mol  (loss of water)
* CCC(C=N)N=O.S, activation energy 54.0 ± 2.1 kcal/mol  (loss of hydrogen sulfide)
* C=C.N/C=C/N(O)S, activation energy 64.2 ± 0.6 kcal/mol  (loss of ethylene)
* CCC(O)(C=N)NS, activation energy 80.2 ± 2.1 kcal/mol